Easiest calculated reactions found for ClC/C=C/Br, by partner (gas phase, no zero-point energy; relative to separate molecules; machine-learned potential, ±3 kJ/mol)

- cyclopentadiene → ClC[C@H]1[C@H](Br)[C@H]2C=C[C@@H]1C2 (barrier 71 kJ/mol, reaction energy -138 kJ/mol)
- 2-methoxybutadiene → COC1=CC[C@H](Br)[C@@H](CCl)C1 (barrier 104 kJ/mol, reaction energy -204 kJ/mol)
- 1-methoxybutadiene → CO[C@H]1C=CC[C@H](Br)[C@H]1CCl (barrier 117 kJ/mol, reaction energy -193 kJ/mol)
- hydrogen chloride → ClCCC(Cl)Br (barrier 179 kJ/mol, reaction energy -79 kJ/mol)
- hydrogen fluoride → FC(CCl)CBr (barrier 208 kJ/mol, reaction energy -66 kJ/mol)
- ethanol → CCOC(CCl)CBr (barrier 215 kJ/mol, reaction energy -83 kJ/mol)